Addition, calculated barrier (gas phase, no zero-point energy; relative to separate molecules; closed-shell steps only; from a machine-learned potential)

(barrier; eV)
C=C/C=C/C1CC1.CS>>C/C=C\C(SC)C1CC1  1.34 ± 0.03
C/C=C\Cc1ccccc1.Cl>>CCC(Cl)Cc1ccccc1  1.54 ± 0.03
C=C/C=C/C(=O)OC.Cl>>COC(=O)C/C=C\CCl  1.40 ± 0.03
C=C/C=C/CC.CN>>CC/C=C/C(C)NC  2.30 ± 0.02
C=CC.NO>>CCCON  2.26 ± 0.02
C=C/C=C\F.CN>>CNC/C=C\CF  1.55 ± 0.02